Isomers by computed energy, eV (gas phase, no zero-point energy; best shapes found; machine-learned potential, ±0.04 eV)

CC(=O)Nc1cccnc1ON=O < C/C(O)=N\c1cccnc1ON=O < CC(=O)/N=C1/CC=CN=C1ON=O
0.00, 0.50, 1.57